Computed reactions, easiest found (electronic energies, gas phase; products apart; from a machine-learned potential)

{"reactant": "C=C(C)CC(=O)OC(=O)CCC", "reactions_kcal_mol": [{"product": "C=C(C)C=C=O.CCCC(=O)O", "barrier": 37, "reaction_energy": 22, "error": 1}, {"product": "C=C(C)CC(=O)CCC.O=C=O", "barrier": 74, "reaction_energy": -8, "error": 1, "type": "loss of carbon dioxide"}, {"product": "C=C(C)/C=C(\\O)OC(=O)CCC", "barrier": 75, "reaction_energy": 14, "error": 1, "type": "[1,3] hydrogen shift"}, {"product": "C=C1CC(O)(OC(=O)CCC)C1", "barrier": 75, "reaction_energy": 17, "error": 1}, {"product": "C=C1COC(OC(=O)CCC)C1", "barrier": 94, "reaction_energy": 12, "error": 2}]}
{"reactant": "C=C[CH+]C", "reactions_kcal_mol": [{"product": "[CH2+]/C=C\\C", "barrier": 39, "reaction_energy": 3, "error": 1, "type": "[1,4] hydrogen shift"}, {"product": "C=C([CH2+])C", "barrier": 50, "reaction_energy": 10, "error": 1}]}